Computed activation energies (gas phase, no zero-point energy; relative to separate molecules; ±3 kJ/mol)

Reactant: C#CCN=C=S.CCO
Product: C#CCNC(=S)OCC
Barrier: 129 kJ/mol

Reactant: C#CCN=C=S.CCO
Product: C=C(CN=C=S)OCC
Barrier: 190 kJ/mol

Reactant: C#CCN=C=S.CCO
Product: CCO/C=C/CN=C=S
Barrier: 195 kJ/mol

Reactant: C#CCN=C=S.CCO
Product: CCO/C=C\CN=C=S
Barrier: 310 kJ/mol

Reactant: C#CCN=C=S.CCO
Product: S=C=NCC1[CH-][OH+]CC1
Barrier: 336 kJ/mol